Computed reactions and barriers (gas phase, electronic energies; reactants and products apart; closed-shell steps only; from a machine-learned potential)

C[C:1](CO)([NH2:2])[CH2:3]N=[S:4] → C[C:1](CO)=[NH:2].N(=[CH2:3])[SH:4] (fragmentation): broken C1-C3, N2-H5; formed S4-H5; ΔE 0.16 ± 0.09 eV, barrier 1.08 ± 0.09 eV

CC(N)(C[OH:1])C[N:2]=[S:3] → CC1(N)C[O:1][S:3][NH:2]C1 (rearrangement): broken O1-H4; formed O1-S3, N2-H4; ΔE -0.88 ± 0.09 eV, barrier 1.91 ± 0.09 eV

CC(N)(CO)[CH2:1]N=[S:2] → CC(N)(CO)/[CH:1]=N\[SH:2] ([1,3] hydrogen shift): broken C1-H3; formed S2-H3; ΔE -0.56 ± 0.09 eV, barrier 2.34 ± 0.09 eV

NCC(C(=[CH2:1])[NH2:2])/[CH:3]=[CH:4]/N → NC[C@@H]1C(=[NH:2])[CH2:1][C@@H:4](N)[CH2:3]1 (rearrangement): broken N2-H5; formed C1-C4, C3-H5; ΔE -0.73 ± 0.03 eV, barrier 2.54 ± 0.03 eV

N/C=C/C(CN)C(=[CH2:1])[NH2:2] → N/C=C/C(CN)C([CH3:1])=[NH:2] ([1,3] hydrogen shift): broken N2-H3; formed C1-H3; ΔE -0.20 ± 0.03 eV, barrier 2.75 ± 0.03 eV

C=C(N)C(CN)/[CH:1]=C/[NH2:2] → C=C(N)C(CN)[CH2:1]C=[NH:2] ([1,3] hydrogen shift): broken N2-H3; formed C1-H3; ΔE -0.05 ± 0.03 eV, barrier 2.87 ± 0.03 eV

NC[CH:2](C(N)=[CH2:1])/[CH:3]=[CH:4]/N → NC[C:2]1=C(N)[CH2:1][CH:4](N)[CH2:3]1 (rearrangement): broken C2-H5; formed C1-C4, C3-H5; ΔE -0.69 ± 0.03 eV, barrier 3.12 ± 0.03 eV

NC[CH:3](/C=[CH:4]/N)[C:2](N)=[CH2:1] → NC[C:3]1=C[C@H:4](N)[CH2:1][C@@H:2]1N (rearrangement): broken C3-H5; formed C1-C4, C2-H5; ΔE -0.45 ± 0.03 eV, barrier 3.19 ± 0.03 eV

C[CH:1]([NH2:2])[N:3](S)[SiH3:4] → C/[CH:1]=[N:3]\S.[NH2:2][SiH3:4] (fragmentation): broken C1-N2, N3-Si4; formed N2-Si4; ΔE 0.58 ± 0.02 eV, barrier 1.76 ± 0.02 eV

C[CH:1]([NH2:2])[N:3]([SiH3])S → C[CH:1]=[NH:2].[SiH3][NH:3]S (fragmentation): broken C1-N3, N2-H4; formed N3-H4; ΔE 0.76 ± 0.02 eV, barrier 2.37 ± 0.02 eV

N[CH:2]([CH3:1])[N:3]([SiH3])S → N[CH:2]=[CH2:1].[SiH3][NH:3]S (fragmentation): broken C1-H4, C2-N3; formed N3-H4; ΔE 0.90 ± 0.02 eV, barrier 2.48 ± 0.02 eV

CC(N)[N:1]([SiH3:2])[SH:3] → CC(N)[NH:1][SiH2:2][SH:3] (rearrangement): broken N1-S3, Si2-H4; formed N1-H4, Si2-S3; ΔE -1.64 ± 0.02 eV, barrier 2.88 ± 0.02 eV

[SiH3]N(S)[CH:2]([CH3:1])[NH2:3] → [NH3:3].[SiH3]N(S)[CH:2]=[CH2:1] (loss of ammonia): broken C1-H4, C2-N3; formed N3-H4; ΔE 0.75 ± 0.02 eV, barrier 3.29 ± 0.02 eV

O=[C:1]1N[SiH2:2]1.SCC1([OH:3])CN1 → O=[CH:1]N[SiH2:2][O:3]C1(CS)CN1 (two become one): broken C1-Si2, O3-H4; formed C1-H4, Si2-O3; ΔE -3.37 ± 0.03 eV, barrier 0.50 ± 0.03 eV

CO[C@@](C)(Br)[C@@:1](OC)([F:2])[SH:3] → COC(C)(Br)[C:1](OC)=[S:3].[FH:2] (loss of hydrogen fluoride): broken C1-F2, S3-H4; formed F2-H4; ΔE 0.11 ± 0.03 eV, barrier 1.57 ± 0.03 eV

CO[C@@](C)(Br)[C@:2](F)([O:1]C)[SH:3] → COC(C)(Br)[C:2](F)=[S:3].C[OH:1] (loss of methanol): broken O1-C2, S3-H4; formed O1-H4; ΔE 0.80 ± 0.03 eV, barrier 1.68 ± 0.03 eV

C=C(C)[CH:1](C)/C=C/[S:2][OH:3] → C=C(C)/[C:1](C)=C/C=[S:2].[OH2:3] (loss of water): broken C1-H4, S2-O3; formed O3-H4; ΔE -0.28 ± 0.03 eV, barrier 2.63 ± 0.03 eV

C=C(C)[CH:1](C)/C=C/[S:2][OH:3] → C=C(C)/[C:1](C)=C\C=[S:2].[OH2:3] (loss of water): broken C1-H4, S2-O3; formed O3-H4; ΔE -0.19 ± 0.03 eV, barrier 2.71 ± 0.03 eV

C=C(C)[CH:1](C)/[CH:2]=[CH:3]/SO → C=C(C)[C@:1]1(C)[CH2:2][C@H:3]1SO (rearrangement): broken C1-H4; formed C1-C3, C2-H4; ΔE 0.23 ± 0.03 eV, barrier 2.73 ± 0.03 eV

CC([C:2](C)=[CH2:1])/[CH:3]=[CH:4]/SO → C[C@@H]1[C@:2]2(C)[CH2:1][C@@H:4](SO)[C@H:3]12 (rearrangement): formed C1-C4, C2-C3; ΔE 0.47 ± 0.03 eV, barrier 2.75 ± 0.09 eV

C=C(C)C(C)/C=[CH:1]/[S:2][OH:3] → C=C(C)C(C)C=[C:1]=[S:2].[OH2:3] (loss of water): broken C1-H4, S2-O3; formed O3-H4; ΔE 0.15 ± 0.03 eV, barrier 2.82 ± 0.03 eV

C=C(C)C(C)/[CH:1]=[CH:2]/[S:3]O → C=C(C)C(C)[C:1]#[CH:2].O[SH:3] (fragmentation): broken C1-H4, C2-S3; formed S3-H4; ΔE 1.73 ± 0.03 eV, barrier 3.31 ± 0.03 eV

C/[CH:3]=N/[CH:4]=N.Cc1cs[c:1](S)[cH:2]1 → CC1=CS[C@@:1](S)([C@H:3](C)N=[C:4]=N)[CH2:2]1 (addition): broken C4-H5; formed C1-C3, C2-H5; ΔE -0.37 ± 0.04 eV, barrier 1.95 ± 0.04 eV

Cc1cs[c:1](S)[cH:2]1.N=C/[N:4]=C/[CH3:3] → CC1=CS[C@H:1](S)[C@H:2]1[N:4](C=N)C=[CH2:3] (addition): broken C3-H5; formed C1-H5, C2-N4; ΔE -0.10 ± 0.04 eV, barrier 2.00 ± 0.04 eV

C/[CH:3]=N/C=[NH:4].Cc1cs[c:1](S)[cH:2]1 → CC1=CS[C@@:1]2(S)[C@@H:2]1[NH:4]C=N[C@H:3]2C ([4+2] cycloaddition): formed C1-C3, C2-N4; ΔE -0.82 ± 0.04 eV, barrier 2.34 ± 0.04 eV

C1CC/C(=N/[CH3:1])C(=[O:2])C1 → C1CCC([OH:2])=C(N=[CH2:1])C1 ([1,5] hydrogen shift): broken C1-H3; formed O2-H3; ΔE 0.01 ± 0.03 eV, barrier 1.58 ± 0.03 eV

C/[N:1]=C1\C(=O)CCC[CH2:2]1 → C[NH:1]C1=[CH:2]CCCC1=O ([1,3] hydrogen shift): broken C2-H3; formed N1-H3; ΔE -0.31 ± 0.03 eV, barrier 2.77 ± 0.03 eV

C1CC[C:3](=[O:4])/[C:2](=N\[CH3:1])C1 → C1CC[C@@H:3]2[C@:2](N=[CH2:1])(C1)[O:4]2 (rearrangement): broken C1-H5; formed C2-O4, C3-H5; ΔE 0.77 ± 0.03 eV, barrier 2.84 ± 0.03 eV

C/N=C1/CCC[CH2:1]C1=[O:2] → C/N=C1/CCC[CH:1]=C1[OH:2] ([1,3] hydrogen shift): broken C1-H3; formed O2-H3; ΔE 0.34 ± 0.03 eV, barrier 2.98 ± 0.03 eV

C/N=C1/CC[CH2:1][CH2:2][C:3]1=O → C/N=C(/CC[CH:1]=[CH2:2])[CH:3]=O (rearrangement): broken C1-H4, C2-C3; formed C3-H4; ΔE 1.16 ± 0.03 eV, barrier 3.44 ± 0.03 eV

O=[C:3]1/C(=N\[CH3:1])CCC[CH2:2]1 → O=[C:3]=C(CCC[CH3:2])N=[CH2:1] (rearrangement): broken C1-H4, C2-C3; formed C2-H4; ΔE 1.20 ± 0.03 eV, barrier 3.74 ± 0.03 eV